Calculated reaction energies (electronic energies, gas phase; reactants and products apart; machine-learned potential)

**CCN(S)C(C#N)CS**
→ CCN1SN[C]C1CS: ΔE 158 ± 3 kJ/mol
→ CCN=S.N=C=CCS: ΔE 230 ± 9 kJ/mol
→ CCN(S)C1CSC1=N: ΔE 40 ± 3 kJ/mol
→ C=S.CCN(S)CC#N: ΔE 130 ± 3 kJ/mol
**O=NCB1CCCO1**
→ O=[NH+]/C=[B-]1\CCCO1: ΔE -41 ± 2 kJ/mol
→ O/N=C\B1CCCO1: ΔE -60 ± 2 kJ/mol
→ O=NC[BH-]1CCC=[O+]1: ΔE 148 ± 2 kJ/mol
→ CCCOB1C=NO1: ΔE -47 ± 2 kJ/mol
→ C=CCB(O)CN=O: ΔE 25 ± 2 kJ/mol
**C#CC(S)NC.CC1[BH-]2[NH2+]C21C**
→ C#C[C-](S)[NH+](C)[BH-]1[NH2+]C1(C)CC: ΔE -107 ± 4 kJ/mol
**C=C(O)C#CNC(=S)CC**
→ C=C(O)c1[c-][nH+]c(CC)s1: ΔE -2 ± 3 kJ/mol
→ C=C(O)C#C/N=C(/S)CC: ΔE 16 ± 3 kJ/mol
→ CCC(=S)NC#CC(C)=O: ΔE -44 ± 3 kJ/mol
→ CCC(=S)N=C=C=C(C)O: ΔE -2 ± 3 kJ/mol
→ C#CNC(=S)CC.C=C=O: ΔE 76 ± 3 kJ/mol
→ C=C(O)C=C=N.CC=C=S: ΔE 90 ± 3 kJ/mol
→ C=C(O)C=C=NC(=S)CC: ΔE -28 ± 3 kJ/mol
**CN(N)CC(N)Cl**
→ CN(N)CC=N.Cl: ΔE 75 ± 2 kJ/mol
→ CN(N)/C=C\N.Cl: ΔE 72 ± 2 kJ/mol
→ CN([NH3+])[CH-]C(N)Cl: ΔE 274 ± 2 kJ/mol
→ CN(N)[CH-]C([NH3+])Cl: ΔE 282 ± 2 kJ/mol
**OC1SP1CN(O)F**
→ C=NO.OC1SP1F: ΔE -201 ± 2 kJ/mol
→ O=CP(S)CN(O)F: ΔE -10 ± 2 kJ/mol
→ F.O=NCP1SC1O: ΔE -73 ± 2 kJ/mol
→ O=CSPCN(O)F: ΔE -24 ± 2 kJ/mol
→ F.O/N=C\P1SC1O: ΔE -137 ± 2 kJ/mol
→ OC1SP1N(O)CF: ΔE -157 ± 2 kJ/mol
**C[C@@H]1CN[C@@]2(C)O[C@@H]12**
→ C[C@@H]1CN[C@@H](C)C1=O: ΔE -73 ± 2 kJ/mol
→ C=C1NC[C@@H](C)[C@@H]1O: ΔE -28 ± 2 kJ/mol
→ CC1=NC[C@@H](C)[C@@H]1O: ΔE -56 ± 2 kJ/mol
→ CC1=C(O)C(C)CN1: ΔE -24 ± 2 kJ/mol
→ CC1=CC(C)(O)NC1: ΔE -50 ± 2 kJ/mol
→ CC1=NCC(C)CO1: ΔE -69 ± 2 kJ/mol
**CC(N)(CS)C(=S)NC=O**
→ C[C@@]1(N)CS[C@]1(S)NC=O: ΔE 30 ± 3 kJ/mol
→ CC(N)(CSC=O)C(N)=S: ΔE -25 ± 3 kJ/mol